Calculated barriers (gas phase, electronic energies; machine-learned potential)

Start: C#CN(CC)C(C)OC

| product | barrier (kJ/mol) |
|---|---|
| C=C.C=C=NC(C)OC | 213 ± 3 |
| C=C=NCC.C=COC | 218 ± 3 |
| CCN1[C]CCC1OC | 233 ± 3 |
| C#CNCC.C=COC | 289 ± 3 |
| C=C1COC(C)N1CC | 331 ± 9 |
| CC=C=NCC.CC=O | 348 ± 3 |
| C#CNC(C)OC.C=C | 353 ± 3 |